Lowest calculated barriers found (electronic energies, gas phase; products apart; from a machine-learned potential)

Start: NC(=S)CC1CO1

| product | barrier (kJ/mol) | reaction energy (kJ/mol) |
|---|---|---|
| N=C(S)CC1CO1 | 170 ± 2 | 53 ± 2 |
| NC(=S)CCC=O | 235 ± 9 | -95 ± 2 |
| N/C(S)=C\C1CO1 | 241 ± 2 | 67 ± 2 |
| NC(=S)/C=C/CO | 253 ± 2 | -38 ± 2 |
| CC(=O)CC(N)=S | 256 ± 9 | -118 ± 2 |
| N[C@@]12C[C@@H](CO1)S2 | 282 ± 9 | 14 ± 2 |
| CC1CO1.N=C=S | 391 ± 2 | 74 ± 2 |